Calculated reactions, lowest barriers found (gas phase, electronic energies; products apart; ±0.6 kcal/mol)

# CCC(=S)C(C)(F)CO

| product | barrier (kcal/mol) | reaction energy (kcal/mol) |
|---|---|---|
| C=O.CC/C(S)=C(/C)F | 40 | 24 |
| CC[C@@H](S)[C@@](C)(F)C=O | 52 | -3 |
| C=C(CO)C(=S)CC.F | 54 | 17 |
| CCC(=S)/C(C)=C/O.F | 64 | 7 |
| CC[C@@H]1SOC[C@@]1(C)F | 77 | 5 |
| CCC(=S)C(O)(F)CC | 107 | -7 |